Easiest reactions found, calculated (gas phase, no zero-point energy; reactants and products apart; closed-shell steps only)

reaction, barrier, reaction energy (kcal/mol)
CC(NO)C(=O)[SiH3]>>CC1NO[SiH2]C1=O.[H][H],42.0 ± 0.5,-4.1 ± 0.5
CC(NO)C(=O)[SiH3]>>CC=N.O=C(O)[SiH3],47.8 ± 0.5,-35.9 ± 0.5
CC(NO)C(=O)[SiH3]>>C[C@H]1NO[C@]1(O)[SiH3],50.6 ± 0.5,12.0 ± 0.5
CC(NO)C(=O)[SiH3]>>CC(=N)C(=O)[SiH3].O,53.7 ± 0.5,-30.7 ± 0.5
CC(NO)C(=O)[SiH3]>>C/C(NO)=C(/O)[SiH3],56.0 ± 0.5,3.2 ± 0.5
CC(NO)C(=O)[SiH3]>>C[C@H]1N(O)[C@@]1(O)[SiH3],56.1 ± 0.5,14.3 ± 0.5
CC(NO)C(=O)[SiH3]>>CC(NO)C(O)=[SiH2],58.5 ± 0.5,24.3 ± 0.5
C/C=C\[C@](C)(F)S[C@@H](C)S>>C/C=C\C(C)(F)S.CC=S,45.5 ± 0.7,21.2 ± 0.7
C/C=C\[C@](C)(F)S[C@@H](C)S>>C[C@H]1S[C@H](C)C[C@](C)(F)S1,53.7 ± 0.7,-23.2 ± 0.7
C/C=C\[C@](C)(F)S[C@@H](C)S>>C[C@H]1S[C@@H](C)C[C@](C)(F)S1,54.8 ± 2.1,-25.6 ± 0.7
C=C(O)C(=C)O.C=CC(=C)F>>C=CC(C)(F)CC(=O)C(=C)O,29.1 ± 0.8,-35.1 ± 0.8
C=C(O)C(=C)O.C=CC(=C)F>>C=C(O)C(=C)OC(C)C(=C)F,50.4 ± 0.8,-14.0 ± 0.8
CN1CC1(C)C(C)(C)F>>C=[N+](C)[C-](C)C(C)(C)F,48.4 ± 0.7,24.0 ± 0.6
CN1CC1(C)C(C)(C)F>>C=C(C)C1(C)CN1C.F,59.7 ± 0.6,17.2 ± 0.6
CN1CC1(C)C(C)(C)F>>C=C(CNC)C(C)(C)F,64.5 ± 0.6,-7.1 ± 0.6
CN1CC1(C)C(C)(C)F>>C[NH+]1[CH-]C1(C)C(C)(C)F,66.8 ± 0.6,49.7 ± 0.6
CN1CC1(C)C(C)(C)F>>C=NC(C)(C)C(C)(C)F,70.5 ± 2.1,-14.3 ± 0.6
O=C=CCC1=NCN2CC12>>[O-]C1=CCC2=[N+]1CN1CC21,6.8 ± 0.7,6.4 ± 0.7
O=C=CCC1=NCN2CC12>>O=C=CCC1=CCNC=N1,59.5 ± 0.8,-19.3 ± 0.7
O=C=CCC1=NCN2CC12>>O=C=CCC1=CCN=CN1,60.7 ± 0.7,-20.7 ± 0.7
O=C=CCC1=NCN2CC12>>O=C=CCC1=CC=NCN1,74.4 ± 0.7,-16.9 ± 0.7
O=C=CCC1=NCN2CC12>>O=C[C@H]1C[C@]12N=CN1C[C@@H]12,84.0 ± 0.7,4.8 ± 0.7
CC(C)(C=N)C(N)Cl>>CC(C)(C=N)C=N.Cl,24.7 ± 0.6,17.7 ± 0.6
CC(C)(C=N)C(N)Cl>>CC(C)=CN.N=CCl,47.7 ± 0.6,23.1 ± 0.6
CC(C)(C=N)C(N)Cl>>C=C(C)C(N)Cl.C=N,85.1 ± 2.1,29.1 ± 0.6
CC(C)(C=N)C(N)Cl>>CC(C)C=N.N=CCl,101.6 ± 0.6,22.2 ± 0.6
C[BH2-]/[NH+]=C/CCO>>CBNCCCO,24.2 ± 0.5,-32.1 ± 0.5
C[BH2-]/[NH+]=C/CCO>>C=C[NH2+][BH2-]C.C=O,47.4 ± 0.5,26.9 ± 0.5
C[BH2-]/[NH+]=C/CCO>>BN=CCCO.C,51.6 ± 0.5,1.4 ± 0.5
C[BH2-]/[NH+]=C/CCO>>C[BH2-][NH2+]C1CCO1,61.2 ± 0.5,9.0 ± 0.5
C[BH2-]/[NH+]=C/CCO>>C=C/C=[NH+]/[BH2-]C.O,62.7 ± 0.5,9.6 ± 0.5
C[C@]1(O)[C@H](C(=S)C#CBr)N1S>>CC(O)(/C=C(/S)C#CBr)N=S,33.9 ± 0.8,-0.7 ± 2.1
C[C@]1(O)[C@H](C(=S)C#CBr)N1S>>CC(=O)C(NS)C(=S)C#CBr,43.2 ± 0.8,-22.0 ± 0.8
C[P+](C)=CO[O-]>>CP(C)(=O)C=O,12.9 ± 0.4,-115.4 ± 0.4
C[P+](C)=CO[O-]>>CP(C)C1OO1,20.8 ± 0.4,-18.4 ± 0.4
C[P+](C)=CO[O-]>>CP1CC1OO,40.4 ± 0.5,-17.4 ± 0.4
C/C(CC(N)C=O)=N\S>>CC1=C[C@H](N)[C@H](O)N1S,40.5 ± 0.7,-3.8 ± 0.6
CC1=NOC1=O.NC(S)CCBr>>C[C@]1(N[C@H](S)CCBr)NOC1=O,37.8 ± 0.9,-18.7 ± 0.8
C=C1C=C(F)CC1(CO)C[SiH3]>>C=O.CC1=C(C[SiH3])CC(F)=C1,41.8 ± 0.8,20.4 ± 0.8
C=C1C=C(F)CC1(CO)C[SiH3]>>C[C@]12C=C(F)C[C@@]1(CO)C[SiH2]2,52.3 ± 2.2,-1.2 ± 0.8
C=C1C=C(F)CC1(CO)C[SiH3]>>OC[C@]12C[SiH2]CC1=C[C@H](F)C2,61.2 ± 0.8,-19.3 ± 0.8
C=C1C=C(F)CC1(CO)C[SiH3]>>C=C1C[C@]2(F)C[C@@]1(C[SiH3])CO2,63.7 ± 0.8,-4.1 ± 0.8
C=C1C=C(F)CC1(CO)C[SiH3]>>C=C1[C@H]2OC[C@]1(C[SiH3])C[C@H]2F,70.4 ± 2.1,4.4 ± 0.8
C=C1C=C(F)CC1(CO)C[SiH3]>>FC1=C[C@H]2COC[C@]2(C[SiH3])C1,87.6 ± 0.8,14.3 ± 0.8
C=C1C=C(F)CC1(CO)C[SiH3]>>C=C1C=C(F)CC1C[SiH3].C=O,94.4 ± 0.8,23.1 ± 0.8